Computed activation energies (gas phase, electronic energies; relative to separate molecules; closed-shell steps only)

# FC#CCl.SC1=COCC1

| product | barrier (eV) | kind |
|---|---|---|
| F/C=C(\Cl)C1OCCC1=S | 0.79 ± 0.03 | addition |
| F/C(=C\Cl)C1OCCC1=S | 0.81 ± 0.03 | addition |

# C[C@H]1C=C=N[C@@H](Cl)SC1

| product | barrier (eV) | kind |
|---|---|---|
| C[C@@H]1CS[C@H](Cl)[C@H]1C#N | 1.47 ± 0.09 | [1,3] shift of a group |
| CC(C=S)/C=C/N=C\Cl | 2.47 ± 0.03 |  |
| C/C=C/C1=NC(Cl)SC1 | 2.82 ± 0.03 | [1,3] shift of a group |

# C/C=C\C#C/C(F)=C/O

| product | barrier (eV) | kind |
|---|---|---|
| C=CC=C=C/C(F)=C/O | 2.08 ± 0.03 | [1,5] hydrogen shift |
| CC=C=C=C=C(F)CO | 3.33 ± 0.03 | [1,5] hydrogen shift |
| C/C=C\C=C=C(F)C=O | 3.52 ± 0.03 | [1,5] hydrogen shift |
| C[C@H]1C=C=C=C(F)[C@H]1O | 3.72 ± 0.09 | ring closure (ring of 6) |

# C/C(CCCl)=C1/NC1N

| product | barrier (eV) | kind |
|---|---|---|
| C/C(CCCl)=C(/[NH-])C=[NH2+] | 1.21 ± 0.03 | ring opening |
| C/C(CCCl)=C1/[N-]C1[NH3+] | 2.22 ± 0.03 | [1,3] hydrogen shift |
| C/C(CCCl)=C(/N)C=N | 2.55 ± 0.03 |  |
| C[C@]1(CCCl)[C@H]2[C@H](N)N21 | 2.94 ± 0.03 |  |
| C=C(C)C1=NC1N.CCl | 3.09 ± 0.03 | loss of chloromethane |

# C/C=C(/O)SS.C=CC1=CN1

| product | barrier (eV) | kind |
|---|---|---|
| C=C[C@]1([C@@](O)(CC)SS)C=N1 | 0.79 ± 0.03 | addition |
| CC(C/C=C1\CN1)C(=O)SS | 0.83 ± 0.03 | addition |
| CC(CCC1=CN1)C(=O)SS | 0.94 ± 0.03 | addition |

# [SiH3]CCC1CS1

| product | barrier (eV) | kind |
|---|---|---|
| [SiH3]CC/C=C\S | 2.52 ± 0.09 |  |
| [SiH3]C/C=C/CS | 2.58 ± 0.02 |  |
| C=C(S)CC[SiH3] | 2.61 ± 0.09 |  |
| [SiH3]C/C=C\CS | 2.65 ± 0.02 |  |
| [SiH3]CCC1[CH-][SH+]1 | 3.10 ± 0.02 | [1,2] hydrogen shift |

# C=C=CCS.FC1(S)N2C3(Cl)C=P213

| product | barrier (eV) | kind |
|---|---|---|
| F[C@]1(S)N2[C@H](Cl)[C@@H](CC#CCS)P21 | 1.77 ± 0.10 |  |

# CN1C2=NNCN(O2)C1N

| product | barrier (eV) | kind |
|---|---|---|
| C=NC(N)N(C)C(=O)N=N | 0.32 ± 0.03 |  |

# C=C(C)/C(=C/NN)OC

| product | barrier (eV) | kind |
|---|---|---|
| C=O.CC(C)=C=CNN | 2.76 ± 0.03 | loss of formaldehyde |

# C=CC1=NOC1

| product | barrier (eV) | kind |
|---|---|---|
| C=CC(=C)N=O | 1.63 ± 0.02 | ring opening |
| C=CC#N.C=O | 1.80 ± 0.09 | retro-[2+2] cycloaddition |
| C1=C2CON2C1 | 2.52 ± 0.02 | ring closure (ring of 4) |
| C=C=C=N.C=O | 3.41 ± 0.02 | loss of formaldehyde |

# O=NC1=C(S)NCC=N1

| product | barrier (eV) | kind |
|---|---|---|
| O=NC1=C([S-])[NH2+]CC=N1 | 1.60 ± 0.03 | [1,3] hydrogen shift |
| C=C/N=C(/N=O)C(=N)S | 1.72 ± 0.03 | ring opening |
| O=NC1=NCCN=C1S | 2.32 ± 0.03 | [1,5] hydrogen shift |
| O=NC1=NC=CNC1S | 2.64 ± 0.03 | [1,5] hydrogen shift |

# O=C1CC(=S)S1.SC#CC1=CC1

| product | barrier (eV) | kind |
|---|---|---|
| O=C1CC(S)(C(=C=S)C2=CC2)S1 | 0.80 ± 0.04 | addition |
| OC1(C(=C=S)C2=CC2)CC(=S)S1 | 0.84 ± 0.04 | addition |
| O=C1C[C@]([S-])([C@@H]2CC2=C=C=[SH+])S1 | 0.90 ± 0.04 | addition |
| O=C1C[C@]2(S1)SC(S)=C=C1C[C@H]12 | 1.00 ± 0.04 | [4+2] cycloaddition |
| O=C1CC(=S)SC(C2=CC2)=C1S | 1.34 ± 0.04 |  |